Computed reactions and their energies (gas phase, electronic energies; closed-shell steps only; ±0.03 eV)

**CC(C)(C)/[NH+]=C\c1cccs1**
→ CC(C)C/[NH+]=C\c1cccs1: ΔE = -0.04 eV